Calculated start, saddle point and product (electronic energies, gas phase; ±0.6 kcal/mol)

CC(=O)/C=C\CC#N → C/C(O)=C/C=C/C#N ([1,5] hydrogen shift)

Start (Å)
C 1.096 -0.537 -0.434
C 0.667 0.237 0.570
C -0.760 0.518 0.862
O -1.661 -0.114 0.340
C -1.028 1.629 1.839
C 0.218 -1.256 -1.424
C 0.963 -1.612 -2.632
N 1.570 -1.886 -3.576
H 2.163 -0.667 -0.562
H 1.402 0.716 1.204
H -0.573 2.553 1.480
H -2.097 1.764 1.966
H -0.566 1.395 2.799
H -0.648 -0.654 -1.689
H -0.182 -2.167 -0.979

Saddle point (Å), 28.2 kcal/mol above the start
C 1.228 -0.589 -0.385
C 0.765 0.095 0.718
C -0.592 0.489 0.742
O -1.435 0.036 -0.097
C -1.041 1.587 1.655
C 0.342 -1.295 -1.254
C 0.824 -1.642 -2.561
N 1.201 -1.896 -3.626
H 2.269 -0.477 -0.669
H 1.452 0.602 1.379
H -0.724 2.548 1.252
H -2.124 1.582 1.737
H -0.591 1.469 2.637
H -0.758 -0.506 -0.969
H -0.252 -2.082 -0.796

Product (Å), 4.8 kcal/mol from the start
C 1.218 -0.526 -0.578
C 0.692 0.211 0.554
C -0.562 0.694 0.669
O -1.518 0.574 -0.283
C -1.058 1.455 1.846
C 0.536 -1.399 -1.349
C 1.154 -2.050 -2.458
N 1.642 -2.588 -3.362
H 2.264 -0.367 -0.817
H 1.384 0.464 1.343
H -1.389 2.445 1.535
H -1.914 0.943 2.281
H -0.281 1.553 2.598
H -1.124 0.209 -1.083
H -0.480 -1.696 -1.128

Changing bonds at start, saddle and product (Å; atoms numbered as listed): C6–H14 1.09, 1.38, 2.33; O4–H14 2.33, 1.23, 0.96


C[C@](O)(C#N)[C@H]1CO1 → CC(O)(C#N)CC=O

Start (Å)
C -0.445 -0.386 0.210
O -1.474 0.503 0.579
C -1.011 -1.328 -0.775
N -1.397 -2.092 -1.552
C 0.082 -1.154 1.417
C 0.692 0.378 -0.459
C 0.431 1.582 -1.232
O 0.916 1.657 0.125
H -1.025 1.268 0.963
H 0.537 -0.445 2.109
H 0.829 -1.886 1.116
H -0.740 -1.662 1.912
H 1.586 -0.201 -0.656
H -0.592 1.907 -1.362
H 1.146 1.894 -1.980

Saddle point (Å), 61.4 kcal/mol above the start
C -0.518 -0.489 0.111
O -1.578 0.305 0.575
C -1.124 -1.610 -0.643
N -1.533 -2.509 -1.243
C 0.317 -1.061 1.267
C 0.335 0.249 -0.876
C 0.484 1.710 -0.769
O 0.300 2.097 0.502
H -1.170 1.128 0.905
H 0.752 -0.226 1.811
H 1.108 -1.712 0.898
H -0.343 -1.627 1.920
H 1.021 -0.341 -1.474
H -0.078 2.256 -1.548
H 1.558 1.865 -1.019

Product (Å), -22.0 kcal/mol from the start
C -0.595 -0.336 0.022
O -1.617 0.523 0.483
C -1.270 -1.387 -0.769
N -1.740 -2.232 -1.400
C 0.146 -1.003 1.180
C 0.362 0.410 -0.918
C 1.005 1.620 -0.301
O 0.683 2.102 0.761
H -1.166 1.238 0.950
H 0.635 -0.242 1.784
H 0.892 -1.703 0.809
H -0.569 -1.543 1.797
H 1.147 -0.254 -1.287
H -0.185 0.758 -1.799
H 1.806 2.085 -0.898

Changing bonds at start, saddle and product (Å; atoms numbered as listed): C6–O8 1.42, 2.31, 2.41; C7–H14 1.08, 1.10, 2.10; C6–H14 2.19, 2.16, 1.09